Partners for NCCN=C=S: lowest calculated barriers found (electronic energies, gas phase; relative to separate molecules; machine-learned potential, ±0.6 kcal/mol)

barrier and reaction energy in kcal/mol
cyclopentadiene → NC/C=N/C(=S)C1CC=CC1   37.5   -7.1
silane → NCC/N=C/S[SiH3]   42.4   -24.6
N,N-dimethylvinylamine → C[N+](C)=CC/C([S-])=N\CCN   24.9   18.8
phosphaethene → NC/C=N/C(=S)CP   30.0   -12.7
hydrogen bromide → NCC/N=C(/S)Br   20.4   -0.1
hydrogen fluoride → NCCNC(F)=S   37.0   -9.4
1,3-butadiene → NCC/N=C1\CC=CCS1   31.0   -17.5
dimethylborane → CB(C)S/C=N/CCN   9.2   -30.5
hydrogen chloride → NCC/N=C(/S)Cl   25.2   3.2
hydroxyborane → NCCN(BO)C=S   14.6   -44.5